Computed reactions, easiest found (electronic energies, gas phase; reactants and products apart; closed-shell steps only; from a machine-learned potential)

From CC(=O)/C=C/C(C)Br
  CC1=C[C@H]([C@H](C)Br)O1   barrier 211 ± 2 kJ/mol   energy change 99 ± 2 kJ/mol  (ring closure (ring of 4))
  Br.C=C/C=C/C(C)=O   barrier 217 ± 2 kJ/mol   energy change 77 ± 2 kJ/mol  (loss of hydrogen bromide)
  C/C(O)=C/[C@H]1C[C@@H]1Br   barrier 260 ± 2 kJ/mol   energy change 83 ± 2 kJ/mol
  C/C(O)=C/[C@H]1C[C@H]1Br   barrier 262 ± 2 kJ/mol   energy change 87 ± 2 kJ/mol
  C=C(O)/C=C/C(C)Br   barrier 285 ± 2 kJ/mol   energy change 40 ± 2 kJ/mol  ([1,3] hydrogen shift)
  CC(O)=C=CC(C)Br   barrier 289 ± 2 kJ/mol   energy change 107 ± 2 kJ/mol  ([1,3] hydrogen shift)

* * *

From C[C@]12NN(C[C@@H]1S)[C@H]2N
  C[C@]1(C=N)NNC[C@@H]1S   barrier 201 ± 3 kJ/mol   energy change -55 ± 3 kJ/mol

* * *

From C=C=CCC=C.CN1N/C1=N/F
  C=C=CCC(C)N(F)C1=NN1C   barrier 132 ± 4 kJ/mol   energy change -64 ± 4 kJ/mol  (addition)
  C=CCCC(=C)N(F)C1=NN1C   barrier 146 ± 4 kJ/mol   energy change -105 ± 4 kJ/mol  (addition)
  C=CC/C=C\CN(F)C1=NN1C   barrier 147 ± 4 kJ/mol   energy change -97 ± 4 kJ/mol  (addition)
  C=CC/C=C/CN(F)C1=NN1C   barrier 149 ± 4 kJ/mol   energy change -99 ± 4 kJ/mol  (addition)
  C=CC/C=C\CN1/C(=N/F)N1C   barrier 279 ± 4 kJ/mol   energy change -135 ± 4 kJ/mol  (addition)

* * *

From C[C@](O)(F)[C@H]1C[C@@H]1O
  CC(=O)[C@H]1C[C@@H]1O.F   barrier 163 ± 2 kJ/mol   energy change 30 ± 2 kJ/mol  (loss of hydrogen fluoride)
  C[C@@H](C=O)[C@@](C)(O)F   barrier 308 ± 2 kJ/mol   energy change -71 ± 2 kJ/mol
  C=C(F)[C@H]1C[C@@H]1O.O   barrier 323 ± 2 kJ/mol   energy change 102 ± 2 kJ/mol  (loss of water)
  C/C(F)=C1\CC1O.O   barrier 348 ± 2 kJ/mol   energy change 144 ± 2 kJ/mol  (loss of water)
  CC(O)(F)C1=CC1.O   barrier 349 ± 2 kJ/mol   energy change 164 ± 2 kJ/mol  (loss of water)
  C.O=C(F)[C@H]1C[C@@H]1O   barrier 364 ± 2 kJ/mol   energy change 14 ± 2 kJ/mol  (loss of methane)

* * *

From CC1CC(F)=C1N
  C=C(F)/C(N)=C/C   barrier 147 ± 2 kJ/mol   energy change -36 ± 2 kJ/mol  (ring opening)
  C=C(F)/C(N)=C\C   barrier 159 ± 2 kJ/mol   energy change -25 ± 2 kJ/mol  (ring opening)
  CCCC(F)=C=N   barrier 402 ± 2 kJ/mol   energy change 40 ± 2 kJ/mol
  C.NC1=C(F)C=C1   barrier 415 ± 9 kJ/mol   energy change 256 ± 2 kJ/mol  (loss of methane)

* * *

From CC1=C(N)C(Br)N1
  CC(=N)/C(N)=C/Br   barrier 111 ± 2 kJ/mol   energy change -83 ± 2 kJ/mol  (ring opening)
  CC1(Br)NC=C1N   barrier 176 ± 2 kJ/mol   energy change 3 ± 2 kJ/mol  ([1,3] shift of a group)
  C[C@H]1N=C[C@]1(N)Br   barrier 296 ± 2 kJ/mol   energy change -20 ± 2 kJ/mol
  CC(=C=N)NCBr   barrier 393 ± 2 kJ/mol   energy change 1 ± 2 kJ/mol

* * *

From C=NNC(=C)OC
  C#N.COC(C)=N   barrier 129 ± 2 kJ/mol   energy change -130 ± 2 kJ/mol  (loss of hydrogen cyanide)
  COC1=[NH+][N-]CC1   barrier 158 ± 2 kJ/mol   energy change 47 ± 2 kJ/mol  (ring closure (ring of 5))
  C=N/N=C(/C)OC   barrier 213 ± 2 kJ/mol   energy change -51 ± 2 kJ/mol  ([1,3] hydrogen shift)
  C=N[N-]C(=C)[OH+]C   barrier 225 ± 2 kJ/mol   energy change 219 ± 2 kJ/mol  ([1,3] hydrogen shift)
  C#N.C=C(N)OC   barrier 254 ± 2 kJ/mol   energy change -78 ± 2 kJ/mol  (loss of hydrogen cyanide)
  [CH]NNC(=C)OC   barrier 347 ± 2 kJ/mol   energy change 159 ± 2 kJ/mol  ([1,2] hydrogen shift)

* * *

From CC/C(C)=N/CO
  C=O.CCC(C)=N   barrier 182 ± 2 kJ/mol   energy change 67 ± 2 kJ/mol  (loss of formaldehyde)
  C=NC(=C)CC.O   barrier 238 ± 2 kJ/mol   energy change 71 ± 2 kJ/mol  (loss of water)
  C=C(CC)NCO   barrier 390 ± 2 kJ/mol   energy change 9 ± 2 kJ/mol  ([1,3] hydrogen shift)

* * *

From CSCN(O)C#N
  C=NO.CSC#N   barrier 278 ± 2 kJ/mol   energy change 14 ± 2 kJ/mol
  CSCN1OC1=N   barrier 334 ± 2 kJ/mol   energy change 48 ± 2 kJ/mol
  N=C1CSCN1O   barrier 348 ± 2 kJ/mol   energy change -75 ± 2 kJ/mol
  CSN(O)CC#N   barrier 363 ± 2 kJ/mol   energy change -6 ± 2 kJ/mol

* * *

From CC1([SiH2]/N=C(\O)C=S)NO1
  CC(=N)O[SiH2]/N=C(\O)C=S   barrier 136 ± 9 kJ/mol   energy change -332 ± 3 kJ/mol
  C=C(NO)[SiH2]/N=C(\O)C=S   barrier 262 ± 3 kJ/mol   energy change -8 ± 3 kJ/mol

* * *

From C=C=CCCC(C)CC
  C=C(C)CC.C=C=CC   barrier 350 ± 8 kJ/mol   energy change 85 ± 2 kJ/mol
  C.C=C=CC/C=C/CC   barrier 398 ± 8 kJ/mol   energy change 81 ± 2 kJ/mol  (loss of methane)
  C#CCCC(C)(C)CC   barrier 421 ± 2 kJ/mol   energy change -1 ± 2 kJ/mol
  C#CC[C@H](C)[C@H](C)CC   barrier 438 ± 2 kJ/mol   energy change 1 ± 2 kJ/mol

* * *

From COc1ccc(/C=[NH+]/[B-](F)(F)F)cc1
  COc1ccc(C(F)NB(F)F)cc1   barrier 186 ± 4 kJ/mol   energy change 86 ± 4 kJ/mol  ([1,3] shift of a group)